Lowest calculated barriers found (gas phase, electronic energies; products apart)

Start: O=C1N=CCC(S)O1
- O=C(O)/N=C\CC=S: barrier 38.0 ± 0.6 kcal/mol   ΔE = 3.0 ± 0.6 kcal/mol
- O=C=NC(S)CC=O: barrier 39.7 ± 0.6 kcal/mol   ΔE = -1.2 ± 0.6 kcal/mol
- C=CN=C=O.O=CS: barrier 44.5 ± 0.6 kcal/mol   ΔE = 14.7 ± 0.6 kcal/mol
- O=c1nccco1.S: barrier 57.0 ± 0.6 kcal/mol   ΔE = 9.2 ± 0.6 kcal/mol
- O=C=NCCC(=O)S: barrier 57.1 ± 0.6 kcal/mol   ΔE = -13.9 ± 0.6 kcal/mol
- O=C=N/C=C\C(O)S: barrier 62.5 ± 0.6 kcal/mol   ΔE = 5.6 ± 0.6 kcal/mol
- O=C/N=C\CC(=O)S: barrier 68.6 ± 0.6 kcal/mol   ΔE = 5.3 ± 0.6 kcal/mol
- C/C=N\C(=O)OC=S: barrier 83.4 ± 0.6 kcal/mol   ΔE = 6.9 ± 0.6 kcal/mol

* * *

Start: CS[C@H](C)[C@@H](O)Br
- Br.CSC(C)C=O: barrier 28.3 ± 0.5 kcal/mol   ΔE = 12.7 ± 0.5 kcal/mol
- Br.CS/C(C)=C/O: barrier 40.8 ± 0.6 kcal/mol   ΔE = 20.6 ± 0.5 kcal/mol
- C=CC(O)Br.CS: barrier 72.1 ± 2.1 kcal/mol   ΔE = 27.1 ± 0.5 kcal/mol
- CS/C(C)=C\Br.O: barrier 77.8 ± 0.5 kcal/mol   ΔE = 18.3 ± 0.5 kcal/mol
- CS[C@H](Br)[C@H](C)O: barrier 85.2 ± 0.5 kcal/mol   ΔE = 1.8 ± 0.5 kcal/mol

* * *

Start: CS[C-]1SC2[S+]3NC123
- CSC(=S)C12[CH-][S+]1N2: barrier 10.1 ± 0.6 kcal/mol   ΔE = -35.1 ± 0.6 kcal/mol
- CSC(=S)C1=CSN1: barrier 13.7 ± 0.6 kcal/mol   ΔE = -27.7 ± 0.6 kcal/mol
- CSC(=S)C(=N)C=S: barrier 14.1 ± 2.1 kcal/mol   ΔE = -43.4 ± 0.6 kcal/mol
- CSC1=C([NH-])C2S[S+]12: barrier 15.0 ± 2.1 kcal/mol   ΔE = -13.1 ± 2.1 kcal/mol